Lowest calculated barriers found (gas phase, electronic energies; products apart; closed-shell steps only; machine-learned potential)

From CC(=O)N(C)CB(O)O

| product | barrier (kJ/mol) | reaction energy (kJ/mol) |
|---|---|---|
| CN1CB(O)OC1(C)O | 168 ± 3 | 62 ± 3 |
| C=C(O)N(C)CB(O)O | 278 ± 3 | 116 ± 3 |
| C.CN1CB(O)OC1=O | 363 ± 3 | 21 ± 3 |
| C.C=NCB(O)O.[C-]#[O+] | 442 ± 3 | 154 ± 3 |

From C=C(C)CC(=O)N(C)COC(F)(F)F

| product | barrier (kJ/mol) | reaction energy (kJ/mol) |
|---|---|---|
| CC(C)=CC(=O)N(C)COC(F)(F)F | 291 ± 4 | -12 ± 4 |
| CC1=CC(N(C)COC(F)(F)F)OC1 | 356 ± 9 | 62 ± 4 |
| CC1(C)CC(=O)N(COC(F)(F)F)C1 | 359 ± 4 | -99 ± 4 |
| C/N=C\OC(F)(F)F.C=C(C)C[C]O | 436 ± 4 | 352 ± 4 |